[4+2] cycloaddition: 15 computed examples (gas phase, no zero-point energy; relative to separate molecules)

barrier in kJ/mol
- C1=CCC=C1.C=CCC=C=O → O=C=CC[C@H]1C[C@H]2C=C[C@@H]1C2: 77 ± 2
- C#CC(C)=C=O.C=CC(=C)OC → C#CC1(C)CC=C(OC)CC1=O: 80 ± 2
- CC(=C=O)C1CC1.c1cc[nH]c1 → C/C(=C1/O[C@H]2C=C[C@@H]1N2)C1CC1: 95 ± 4
- C=C(C)C(C)=C=O.C=CC(=C)OC → C=CC1(OC)CC(=O)C(C)=C(C)C1: 105 ± 2
- C1=CCC=C1.CC(=O)NCC=C=O → CC(=O)NC[C@H]1C(=O)[C@H]2C=C[C@@H]1C2: 113 ± 4
- C#CC(C)=C=O.C=C/C=C/OC → CO/C=C/C1CC=C=C(C)C1=O: 115 ± 2
- C=C/C=C/OC.O=C=CCc1ccncc1 → CO[C@H]1C=CC[C@H](Cc2ccncc2)C1=O: 139 ± 5
- CC(F)=C=O.c1ccncc1 → C[C@]1(F)C(=O)[C@H]2C=C[C@@H]1C=N2: 145 ± 3
- COC(C)=C=O.c1ccncc1 → CO[C@]1(C)C(=O)[C@@H]2C=C[C@H]1C=N2: 148 ± 4
- CC=C=O.c1ccncc1 → C[C@H]1C(=O)[C@H]2C=C[C@@H]1N=C2: 154 ± 3
- C#CCCC=C=O.c1c[nH]cn1 → C#CCC[C@H]1C(=O)[C@H]2N=C[C@@H]1N2: 157 ± 4
- CC(=O)CC(C)=C=O.Oc1ccccc1 → CC(=O)C[C@]1(C)C(=O)[C@@H]2C=C[C@@]1(O)C=C2: 168 ± 3
- COC(=O)CC=C=O.Oc1ccccc1 → COC(=O)C[C@H]1C(=O)[C@@]2(O)C=C[C@@H]1C=C2: 173 ± 3
- O=C=CCCl.Oc1ccccc1 → O=C1[C@H]2C=C[C@H](C(O)=C2)[C@H]1CCl: 182 ± 4
- CC(=C=O)CO.Oc1ccccc1 → C/C(CO)=C1/O[C@@H]2C=C[C@@]1(O)C=C2: 199 ± 2